Calculated reactions and barriers (gas phase, electronic energies; machine-learned potential, ±0.02 eV)

reactant: C[CH2:1][CH:2]1CB(S)[P:3]1O
product: C/[CH:1]=[CH:2]/CB(S)[PH:3]O
bonds: broken C1-H4, C2-P3; formed P3-H4
reaction energy: +0.11 eV
barrier: 1.56 eV

reactant: CCC1P(O)[B:2]([SH:3])[CH2:1]1
product: CCC(P(O)[B:2]=[S:3])[CH3:1]
bonds: broken C1-B2, S3-H4; formed C1-H4
reaction energy: -0.34 eV
barrier: 2.02 eV

reactant: CCC1C[B:1]([SH:2])[P:3]1O
product: CCC(C[B:1]=[S:2])[PH:3]O
bonds: broken B1-P3, S2-H4; formed P3-H4
reaction energy: -0.40 eV
barrier: 2.69 eV

reactant: CC[CH:1]1CB(S)[P:2]1[OH:3]
product: CC[CH2:1]CB(S)[P:2]=[O:3]
bonds: broken C1-P2, O3-H4; formed C1-H4
reaction energy: +0.26 eV
barrier: 2.90 eV